Calculated reaction path (electronic energies, gas phase; machine-learned potential, ±3 kJ/mol)

C/C=C(/S)CC(N)O → C/C=C(/S)CC=O.N (loss of ammonia)

Start (Å)
C 0.7 0.5 2.3
C 0.6 1.4 1.1
C 0.6 1.0 -0.2
S 0.3 2.3 -1.4
C 0.6 -0.4 -0.7
C -0.7 -0.9 -1.2
N -1.7 -0.9 -0.1
O -0.6 -2.2 -1.8
H 1.6 0.7 2.9
H 0.7 -0.6 2.0
H -0.2 0.6 2.9
H 0.6 2.4 1.3
H 1.0 1.7 -2.4
H 1.3 -0.5 -1.5
H 1.0 -1.1 0.1
H -1.0 -0.3 -2.1
H -1.7 -0.1 0.3
H -2.6 -1.1 -0.5
H -0.6 -2.8 -1.0

Saddle point (Å), 174 kJ/mol above the start
C 0.7 0.5 2.2
C 0.5 1.4 1.0
C 0.5 1.0 -0.3
S 0.1 2.3 -1.4
C 0.7 -0.4 -0.8
C -0.5 -1.0 -1.4
N -1.6 -1.1 -0.3
O -0.4 -2.4 -1.6
H 1.6 0.8 2.8
H 0.9 -0.6 1.9
H -0.1 0.5 2.9
H 0.4 2.4 1.3
H 0.9 1.8 -2.5
H 1.5 -0.4 -1.6
H 1.1 -1.0 -0.0
H -0.9 -0.4 -2.2
H -1.4 -0.7 0.6
H -2.5 -0.8 -0.6
H -1.4 -2.2 -0.5

Product (Å), 32 kJ/mol from the start
C 0.1 1.4 1.7
C 0.6 1.9 0.3
C 0.8 1.2 -0.7
S 1.1 2.0 -2.3
C 0.7 -0.3 -0.8
C -0.5 -0.8 -1.5
N -1.3 -2.3 1.1
O -0.6 -1.8 -2.1
H 0.8 1.7 2.4
H -0.0 0.3 1.7
H -0.8 1.9 2.0
H 0.7 3.0 0.2
H 2.0 1.1 -2.8
H 1.6 -0.8 -1.3
H 0.6 -0.8 0.2
H -1.4 -0.1 -1.5
H -1.2 -2.9 1.9
H -2.3 -2.2 1.0
H -1.0 -2.9 0.3

Bond lengths, start to saddle to product (Å; atoms in order): C6–N7 1.45, 1.55, 3.15; O8–H19 0.96, 1.41, 2.68; N7–H19 2.33, 1.18, 1.01


COC1=CCC=C(N)O1 → COC(=O)[C@H]1C[C@H]1[C]N ([2,3] sigmatropic shift)

Start (Å)
C -1.8 1.8 1.3
O -0.4 2.0 0.9
C 0.2 0.9 0.4
C 1.4 0.5 0.7
C 2.0 -0.7 0.1
C 1.1 -1.4 -0.8
C -0.2 -0.9 -1.1
N -1.1 -1.4 -2.0
O -0.6 0.3 -0.5
H -2.0 2.8 1.8
H -2.4 1.7 0.5
H -1.8 1.0 2.0
H 1.9 1.1 1.5
H 2.9 -0.4 -0.5
H 2.4 -1.4 0.9
H 1.3 -2.3 -1.3
H -2.0 -1.3 -1.6
H -0.9 -2.3 -2.2

Saddle point (Å), 215 kJ/mol above the start
C -1.9 1.9 1.2
O -0.4 1.9 1.1
C 0.1 0.6 0.8
C 1.4 0.5 0.7
C 1.9 -0.8 0.2
C 1.4 -0.9 -1.3
C 0.2 -1.3 -1.4
N -1.0 -1.8 -1.6
O -0.7 -0.3 0.6
H -2.1 2.9 1.5
H -2.3 1.7 0.2
H -2.2 1.2 1.9
H 2.0 1.4 0.7
H 3.0 -0.8 0.2
H 1.6 -1.6 0.8
H 2.0 -0.5 -2.1
H -1.8 -1.4 -1.1
H -1.2 -2.7 -2.0

Product (Å), 111 kJ/mol from the start
C -1.9 2.1 1.2
O -0.6 1.8 0.8
C -0.4 0.5 0.5
C 1.0 0.3 0.1
C 1.7 -1.0 0.4
C 1.5 -0.6 -1.1
C 0.8 -1.5 -2.0
N -0.4 -1.9 -1.6
O -1.2 -0.4 0.6
H -2.0 3.1 1.4
H -2.7 1.8 0.5
H -2.2 1.5 2.1
H 1.6 1.2 0.2
H 2.7 -0.9 0.8
H 1.1 -1.8 0.8
H 2.4 -0.1 -1.5
H -0.8 -1.6 -0.7
H -0.9 -2.6 -2.1

Changing bonds at start, saddle and product (Å; atoms numbered as listed): C7–O9 1.37, 2.37, 3.48; C4–C6 2.45, 2.41, 1.55